Loss of isocyanic acid, calculated (gas phase, no zero-point energy; closed-shell steps only; machine-learned potential)

barrier in kcal/mol
C[C@H](O)[C@H](O)OOC#N>>CC(O)C(=O)O.N=C=O  7 ± 1
NC(=O)CC=S>>C=CS.N=C=O  45 ± 1
CO[C@](C)(N)[C@H]1NO1>>COC(C)N.N=C=O  45 ± 2
C=C(C(N)=O)C(N)=O>>C=C=C(N)O.N=C=O  63 ± 1
COCC(=S)C(N)=O>>COCC=S.N=C=O  82 ± 1
NC(=O)C(=S)Cc1ccccc1>>N=C=O.S=CCc1ccccc1  85 ± 1